Calculated reaction energies (gas phase, electronic energies; reactants and products apart; from a machine-learned potential, ±0.7 kcal/mol)

reaction, reaction energy (kcal/mol)
OC=C=CCC(O)CNS -> O=C/C=C/CC(O)CNS | -21.7
OC=C=CCC(O)CNS -> O/C=C1/CCC(CNS)O1 | -26.6
OC=C=CCC(O)CNS -> O/C=C/[C@H]1C[C@H](CNS)O1 | -6.2
OC=C=CCC(O)CNS -> O.OC=C=C/C=C/CNS | +11.9
OC=C=CCC(O)CNS -> OCC1=CCC(CNS)O1 | -24.9
OC=C=CCC(O)CNS -> CC=C=CO.O=CCNS | +15.1
OC=C=CCC(O)CNS -> CNS.O=CCC=C=CO | +17.4
CC[C@H]1C(=S)C=C1[C@@H](C)Cl -> CC/C=C(/C=C=S)C(C)Cl | +1.3
CC[C@H]1C(=S)C=C1[C@@H](C)Cl -> CC/C=C(\C=C=S)C(C)Cl | -0.3
CC[C@H]1C(=S)C=C1[C@@H](C)Cl -> CCC1=C([C@@H](C)Cl)[C@@H]2S[C@H]12 | +15.6
CC[C@H]1C(=S)C=C1[C@@H](C)Cl -> CCC1=C(S)C=C1C(C)Cl | +36.5
CC[C@H]1C(=S)C=C1[C@@H](C)Cl -> CC[C@H]1C(S)=C[C@]12C[C@H]2Cl | +18.0
COC(=O)COP(=O)(O)O.O=COO -> COC(=O)COP(O)(O)(O)OOC=O | +9.5
COC(=O)COP(=O)(O)O.O=COO -> COC(=O)COP(=O)(O)OC(O)OO | +1.0
C[C@H]1C(=S)CC=C[C@@]1(C)N -> C/C=C(\S)C/C=C\C(C)=N | +17.6
C[C@H]1C(=S)CC=C[C@@]1(C)N -> C[C@H]1C(=S)CC[C@H]2N[C@]21C | +9.3
C[C@H]1C(=S)CC=C[C@@]1(C)N -> C=CCC(=S)C(C)C(C)=N | +16.8